Isomers, calculated energies in kJ/mol (gas phase, no zero-point energy; best shapes found; from a machine-learned potential)

CSCC=O  0
CS/C=C/O  35 ± 1
COC1CS1  67 ± 2

---

NC[C@@H]1C[C@@H](O)CN=C1O  0
NCN1CC(O)CC=C1O  47 ± 3
NC[NH+]1CC(O)CC=C1[O-]  118 ± 3
C=CC(O)N(CN)CC=O  153 ± 3